Substituent effects on [R]NC(=S)NC=O ([1,3] hydrogen shift), computed (gas phase, electronic energies; lowest routes found; ±0.6 kcal/mol)

R = fluoromethyl: O=CNC(=S)NCF → O=C/N=C(/S)NCF

| R | barrier (kcal/mol) | reaction energy (kcal/mol) |
|---|---|---|
| tert-butyl | 34.2 | +16.2 |
| ethyl | 35.7 | +16.0 |
| fluoromethyl | 36.3 | +15.7 |
| H | 36.3 | +15.3 |
| difluoromethyl | 36.8 | +16.8 |
| propargyl | 37.1 | +17.1 |
| formyl | 43.5 | +17.0 |